Computed reactions and their energies (electronic energies, gas phase; relative to separate molecules; from a machine-learned potential, ±0.04 eV)

C1N=[C:1]=[CH:2]NN1.c1cc(N=[CH2:3])[n:4]s1 → C1=CC2=N[CH2:3][C:1]3=NCNN[CH:2]3[N:4]2S1 ([4+2] cycloaddition): formed C1–C3, C2–N4; reaction energy -2.51 eV